Calculated reactions, lowest barriers found (gas phase, no zero-point energy; reactants and products apart; closed-shell steps only)

From CC(C)(N)C(=O)N1CC1N
1. CC(C)(N)C1=NCC(N)O1; energy change -21 ± 1 kcal/mol; barrier 22 ± 1 kcal/mol
2. CC(C)(N)/C(O)=N/C=C/N; energy change -6 ± 1 kcal/mol; barrier 28 ± 1 kcal/mol


From C=C(O)C(/C=C/C)CC
1. C=C=O.CC/C=C/CC; energy change 17 ± 1 kcal/mol; barrier 47 ± 1 kcal/mol
2. C#CC(/C=C/C)CC.O; energy change 30 ± 1 kcal/mol; barrier 83 ± 1 kcal/mol
3. C=C(O)[C@H]1CC[C@H](C)C1; energy change -14 ± 1 kcal/mol; barrier 103 ± 1 kcal/mol


From CC(C=N)CS.CN1CC1(C)O
1. CCCS.CN1CC1(C)OC=N; energy change 1 ± 1 kcal/mol; barrier 85 ± 1 kcal/mol


From C=NPCCN.N=CN=C(O)O
1. NCCP/N=C\N/C=N\C(O)O; energy change -6 ± 1 kcal/mol; barrier 44 ± 1 kcal/mol
2. C=NP(CCN)N/C=N\C(O)O; energy change -9 ± 1 kcal/mol; barrier 48 ± 1 kcal/mol


From C[C@]12C[C@@H](C(N)=O)O[C@H]1N2
1. C[C@]12C[C@@H](C(=N)O)O[C@H]1N2; energy change 14 ± 1 kcal/mol; barrier 50 ± 1 kcal/mol
2. C[C@]12C[C@@H]3O[C@H]1N2[C@]3(N)O; energy change 11 ± 1 kcal/mol; barrier 58 ± 1 kcal/mol
3. CC1=[NH+][CH-]OC(C(N)=O)C1; energy change 25 ± 1 kcal/mol; barrier 61 ± 2 kcal/mol
4. C[C@@H]1C[C@@H](C(N)=O)OC=N1; energy change -19 ± 1 kcal/mol; barrier 62 ± 1 kcal/mol
5. C[C@]12C[C@H](O[C@H]1N)C(=O)N2; energy change -16 ± 1 kcal/mol; barrier 72 ± 1 kcal/mol
6. C=C1C[C@@H](C(N)=O)O[C@H]1N; energy change -11 ± 1 kcal/mol; barrier 73 ± 1 kcal/mol
7. C[C@]12CCO[C@H]1N2.N=C=O; energy change 20 ± 1 kcal/mol; barrier 104 ± 1 kcal/mol


From C=CC#CSC(C)S
1. C=CC=C=S.CC=S; energy change 9 ± 1 kcal/mol; barrier 31 ± 1 kcal/mol
2. C=CC=C=S.C=CS; energy change 12 ± 1 kcal/mol; barrier 43 ± 1 kcal/mol
3. C=CC#CS.CC=S; energy change 23 ± 1 kcal/mol; barrier 51 ± 1 kcal/mol